Lowest calculated barriers found (gas phase, electronic energies; ±2 kJ/mol)

C=C=C(O)/C=C\NC

| product | barrier (kJ/mol) | reaction energy (kJ/mol) | kind |
|---|---|---|---|
| C=C/C(O)=C\C=N\C | 63 | -80 | [1,5] hydrogen shift |